Calculated reactions and barriers (electronic energies, gas phase; reactants and products apart; ±0.6 kcal/mol)

reactant: CC1=[N:3]CO[NH:4]1.FC1(C=S)[CH:1]=[CH:2]1
product: CC1=[N:4]OC[N:3]1[C@H:2]1[C@@](F)(C=S)[CH2:1]1
bonds: broken N4-H5; formed C1-H5, C2-N3
barrier: 32.1 kcal/mol
reaction energy: -42.8 kcal/mol

reactant: C[C:3]1=N[CH2:4]ON1.FC1(C=S)[CH:1]=[CH:2]1
product: C[C@@:3]1([C@@H:1]2[C@](F)(C=S)[CH2:2]2)N=[CH:4]ON1
bonds: broken C4-H5; formed C1-C3, C2-H5
barrier: 34.5 kcal/mol
reaction energy: -48.2 kcal/mol

reactant: C[C:1](N)([NH2:2])[CH:3](F)C=[O:4]
product: C[C:1](N)=[NH:2].F/[CH:3]=C/[OH:4]
bonds: broken C1-C3, N2-H5; formed O4-H5
barrier: 34.8 kcal/mol
reaction energy: 23.5 kcal/mol

reactant: C[C:1](C(F)C=O)([NH2:2])[NH2:3]
product: C[C:1](C(F)C=O)=[NH:3].[NH3:2]
bonds: broken C1-N2, N3-H4; formed N2-H4
barrier: 59.7 kcal/mol
reaction energy: 14.6 kcal/mol

reactant: C[C:1](N)([NH2:2])[CH:3](F)C=O
product: C/[C:1](N)=[C:3](\F)C=O.[NH3:2]
bonds: broken C1-N2, C3-H4; formed N2-H4
barrier: 64.0 kcal/mol
reaction energy: 14.3 kcal/mol

reactant: N[C:2](C(F)C=O)([CH3:1])[NH2:3]
product: N[C:2](C(F)C=O)=[CH2:1].[NH3:3]
bonds: broken C1-H4, C2-N3; formed N3-H4
barrier: 73.5 kcal/mol
reaction energy: 18.1 kcal/mol

reactant: CC(N)(N)[CH:1](F)C=[O:2]
product: CC(N)(N)/[C:1](F)=C\[OH:2]
bonds: broken C1-H3; formed O2-H3
barrier: 74.2 kcal/mol
reaction energy: 6.5 kcal/mol

reactant: CC(N)(N)[CH:1]([F:2])[CH:3]=O
product: CC(N)(N)[CH:1]=[C:3]=O.[FH:2]
bonds: broken C1-F2, C3-H4; formed F2-H4
barrier: 77.3 kcal/mol
reaction energy: 11.7 kcal/mol

reactant: NC(O)[C:4]#C[NH2:3].NC1=CC[CH:1]=[CH:2]1
product: NC1=CC[CH2:1][C@H:2]1[C:4](=C=[NH:3])[C@H](N)O
bonds: broken N3-H5; formed C1-H5, C2-C4
barrier: 23.8 kcal/mol
reaction energy: -37.2 kcal/mol

reactant: NC1=CC[CH:1]=[CH:2]1.N[C:3]#C[CH:4](N)O
product: NC1=CC[CH:1]([C:3](N)=C=[C:4](N)O)[CH2:2]1
bonds: broken C4-H5; formed C1-C3, C2-H5
barrier: 26.2 kcal/mol
reaction energy: -34.2 kcal/mol

reactant: N#CN1C[BH:3][CH:2]1[CH3:1]
product: N#CN(C[BH2:3])[CH:2]=[CH2:1]
bonds: broken C1-H4, C2-B3; formed B3-H4
barrier: 22.6 kcal/mol
reaction energy: 3.8 kcal/mol

reactant: B1C[N:3](C#[N:4])[CH:2]1[CH3:1]
product: B(C[N:3]=C=[NH:4])[CH:2]=[CH2:1]
bonds: broken C1-H5, C2-N3; formed N4-H5
barrier: 31.5 kcal/mol
reaction energy: -7.9 kcal/mol